Calculated reaction energies (electronic energies, gas phase; reactants and products apart; closed-shell steps only; from a machine-learned potential)

CC1=NC1(C)C.O=C1OC(=O)C1=S

| product | reaction energy (kJ/mol) |
|---|---|
| CC1=[N+](C(=O)C(=S)C(=O)[O-])C1(C)C | +36 ± 4 |
| C=C1N(C2(O)OC(=O)C2=S)C1(C)C | -18 ± 4 |


C=C=C(C=S)N(C)OC

| product | reaction energy (kJ/mol) |
|---|---|
| C#C/C(=C\S)N(C)OC | -2 ± 3 |
| C=C/C(C=S)=N\C.C=O | -150 ± 3 |
| C=C1SC(OC)/C1=N/C | -213 ± 3 |


OC1=C=CO[C@H]2C[C@@H]12

| product | reaction energy (kJ/mol) |
|---|---|
| C#C/C(O)=C\CC=O | -89 ± 1 |
| O=C1C=CO[C@H]2C[C@@H]12 | -200 ± 1 |
| C#C/C(O)=C/CC=O | -96 ± 1 |
| O=C/C=C(\O)C1C=C1 | -77 ± 1 |
| C1=CC1.O=CC#CO | +203 ± 2 |


C#CCC1=CCCC1(N)PC

| product | reaction energy (kJ/mol) |
|---|---|
| C#C[C@H]1[C@H]2CC[C@@](N)(PC)[C@@H]12 | +33 ± 3 |